Calculated reactions, lowest barriers found (gas phase, electronic energies; reactants and products apart; closed-shell steps only)

reaction, barrier, reaction energy (kcal/mol)
C=C=CC1CS1.ClC1OCOO1>>C=C=CC1C[S+]1OCOC([O-])Cl  19 ± 1  -18 ± 1
CCCC1(O)[BH-](C)[S+]1C>>C=[S+][BH-](C)C(O)CCC  51 ± 1  +26 ± 1
CCCC1(O)[BH-](C)[S+]1C>>CBC.CCCC(O)=S  52 ± 1  +11 ± 1
CCCC1(O)[BH-](C)[S+]1C>>CB/C(=C/CC)SC.O  75 ± 1  +17 ± 1
CCCC1(O)[BH-](C)[S+]1C>>CCC.CS[BH-](C)C#[O+]  81 ± 1  -1 ± 1
NS[C@@]1(Br)CCC[C@@]1(O)F>>Br.NSC1=CCCC1(O)F  33 ± 1  +18 ± 1
NS[C@@]1(Br)CCC[C@@]1(O)F>>F.NSC1(Br)CCCC1=O  46 ± 1  +8 ± 1
NS[C@@]1(Br)CCC[C@@]1(O)F>>NS[C@@H]1[C@H](Br)CC[C@@]1(O)F  53 ± 1  +3 ± 1
NS[C@@]1(Br)CCC[C@@]1(O)F>>F.NSC1(Br)CCC=C1O  54 ± 1  +18 ± 1
NS[C@@]1(Br)CCC[C@@]1(O)F>>NSC(Br)CCCC(=O)F  86 ± 1  0 ± 1
C=CC1NN(CC)CO1>>C=CC(N)OC/N=C/C  67 ± 2  -15 ± 1
C=CC1NN(CC)CO1>>C=C/C=N/N(CC)CO  70 ± 1  -2 ± 1
C=CC1NN(CC)CO1>>C[C@@H]1[C@H]2NN(CO2)[C@H]1C  89 ± 1  -18 ± 1
C=CC1NN(CC)CO1>>C1CCN2COC(C1)N2  100 ± 1  -20 ± 1
C=CC1NN(CC)CO1>>C[C@@H]1CC[C@@H]2NN1CO2  106 ± 1  -22 ± 1
C#C/N=C\CO>>C=C=N/C=C/O  46 ± 1  -15 ± 1
C#C/N=C\CO>>C=C1N=CCO1  51 ± 1  -38 ± 1
C#C/N=C\CO>>C=C=NC1CO1  58 ± 1  -1 ± 1
C#C/N=C\CO>>C#CNC1CO1  67 ± 1  +13 ± 1
C#C/N=C\CO>>C=CN=C=CO  73 ± 1  -5 ± 1
CNC(=C=C(C)C)CN>>CNC1=CC(C)(C)NC1  72 ± 1  -23 ± 1
CNC(=C=C(C)C)CN>>C/N=C(/C=C(C)C)CN  72 ± 1  -12 ± 1